Substituent effects on [R]c1ccc[nH]1 with hydrogen sulfide (addition), computed (gas phase, no zero-point energy; relative to separate molecules; lowest routes found)

R = 4-methoxyphenyl: COc1ccc(-c2ccc[nH]2)cc1.S → COc1ccc([C@@H]2C=C[C@@H](S)N2)cc1

| R | barrier (eV) | reaction energy (eV) |
|---|---|---|
| trifluoromethoxy | 1.82 ± 0.03 | -0.05 ± 0.03 |
| amino | 1.65 ± 0.02 | +0.22 ± 0.02 |
| 2-furyl | 1.91 ± 0.03 | +0.43 ± 0.03 |
| 4-methoxyphenyl | 1.75 ± 0.04 | +0.40 ± 0.04 |
| difluoromethyl | 1.74 ± 0.03 | +0.24 ± 0.03 |
| bromo | 1.70 ± 0.02 | -0.09 ± 0.02 |
| acetyl | 1.94 ± 0.03 | +0.58 ± 0.03 |
| cyclopropyl | 1.70 ± 0.03 | +0.29 ± 0.03 |
| formyl | 2.08 ± 0.03 | +0.60 ± 0.02 |
| isopropyl | 1.62 ± 0.03 | +0.23 ± 0.03 |
| chloro | 1.74 ± 0.02 | -0.01 ± 0.02 |